Computed reactions, easiest found (gas phase, no zero-point energy; reactants and products apart)

Start: CC(C=O)N(N)CO
1. C[C@H]1[C@H](O)OCN1N; barrier 150 ± 2 kJ/mol; reaction energy -27 ± 2 kJ/mol
2. C[C@H]1[C@@H](O)OCN1N; barrier 177 ± 2 kJ/mol; reaction energy -22 ± 2 kJ/mol
3. C=O.CC(C=O)NN; barrier 188 ± 2 kJ/mol; reaction energy 79 ± 2 kJ/mol  (loss of formaldehyde)
4. C/C=N\N.C=O.C=O; barrier 294 ± 2 kJ/mol; reaction energy 162 ± 2 kJ/mol
5. CC(C=O)/N=C/O.N; barrier 304 ± 9 kJ/mol; reaction energy -83 ± 2 kJ/mol  (loss of ammonia)
6. C=CC=O.NNCO; barrier 327 ± 2 kJ/mol; reaction energy 81 ± 2 kJ/mol
7. C/C(=C\O)N(N)CO; barrier 328 ± 2 kJ/mol; reaction energy 35 ± 2 kJ/mol  ([1,3] hydrogen shift)

* * *

Start: CCCCSN.C[C@H]1O[C@H]2O[C@H]21
1. C[C@H]1O[C@@H](CCCCSN)[C@H]1O; barrier 188 ± 4 kJ/mol; reaction energy -161 ± 4 kJ/mol

* * *

Start: COC(C)/C(O)=C\N
1. C/C=C(\O)C=N.CO; barrier 166 ± 2 kJ/mol; reaction energy 47 ± 2 kJ/mol  (loss of methanol)
2. C/C=C(\O)CN.C=O; barrier 213 ± 3 kJ/mol; reaction energy 37 ± 2 kJ/mol  (loss of formaldehyde)
3. COC(C)C(=O)CN; barrier 258 ± 2 kJ/mol; reaction energy -34 ± 2 kJ/mol  ([1,3] hydrogen shift)
4. C.CO/C=C(\O)C=N; barrier 279 ± 2 kJ/mol; reaction energy 72 ± 2 kJ/mol  (loss of methane)
5. CO[C@H](C)[C@@H](O)C=N; barrier 288 ± 2 kJ/mol; reaction energy -14 ± 2 kJ/mol  ([1,3] hydrogen shift)
6. COC(C)C#CN.O; barrier 323 ± 2 kJ/mol; reaction energy 126 ± 2 kJ/mol  (loss of water)

* * *

Start: CN[C@]1([C@@](C)(O)CS)CON1
1. CN[C@]1(CO)NSC[C@]1(C)O; barrier 94 ± 3 kJ/mol; reaction energy -198 ± 3 kJ/mol
2. CC(O)(CS)C1=NOC1.CN; barrier 239 ± 3 kJ/mol; reaction energy 46 ± 3 kJ/mol  (loss of methylamine)

* * *

Start: C=C(F)C1C=C(S)C1=C
1. C=C=C(S)/C=C/C(=C)F; barrier 148 ± 3 kJ/mol; reaction energy 8 ± 3 kJ/mol  (ring opening)
2. C=C(F)[C@H]1[C@H]2C(=S)[C@@]12C; barrier 222 ± 3 kJ/mol; reaction energy 46 ± 3 kJ/mol
3. C=C(F)C1CC(=S)C1=C; barrier 231 ± 3 kJ/mol; reaction energy -27 ± 3 kJ/mol
4. C#C/C(S)=C\C=C(\C)F; barrier 241 ± 3 kJ/mol; reaction energy 0 ± 3 kJ/mol
5. C=CC(C=C=S)C(=C)F; barrier 271 ± 3 kJ/mol; reaction energy -2 ± 3 kJ/mol
6. F[C@]12CCC3=C(S)[C@H]1[C@@H]32; barrier 278 ± 3 kJ/mol; reaction energy 112 ± 3 kJ/mol
7. F[C@]12CC3=C(S)[C@H](C1)[C@@H]32; barrier 315 ± 9 kJ/mol; reaction energy 153 ± 3 kJ/mol
8. C=C(F)C1=C(C)C(S)=C1; barrier 355 ± 3 kJ/mol; reaction energy 106 ± 3 kJ/mol  ([1,3] hydrogen shift)

* * *

Start: CC1=C(O)N(C)N1F.COCC(=O)O
1. CC1=NN(C)C1=O.COCC(=O)O.F; barrier -43 ± 4 kJ/mol; reaction energy -217 ± 4 kJ/mol  (loss of hydrogen fluoride)